Calculated reaction energies (gas phase, electronic energies; ±0.02 eV)

{
  "reactant": "CC1=C[C@]2(S)O[C@H]12",
  "reactions_ev": [
    {
      "product": "CC1=CC(=S)C1O",
      "reaction_energy": -1.68
    },
    {
      "product": "Cc1coc(S)c1",
      "reaction_energy": -2.71,
      "type": "ring opening"
    }
  ]
}